Easiest reactions found, calculated (electronic energies, gas phase; relative to separate molecules; products apart, ions in contact; closed-shell steps only)

# CC(=O)C(F)N=C=C(C)N
1. C/C(=C\F)OC(C)(N)C#N; barrier 97 ± 3 kJ/mol, energy change -30 ± 3 kJ/mol  ([3,3] sigmatropic shift)
2. CC(=N)[C]NC(F)C(C)=O; barrier 158 ± 3 kJ/mol, energy change 73 ± 3 kJ/mol  ([1,4] hydrogen shift)
3. C=C1OC([C@@H](C)N)=N[C@H]1F; barrier 209 ± 3 kJ/mol, energy change -91 ± 3 kJ/mol

---

# C=C1OC(Cl)C(C)=C=C1C
1. C=C=O.CC#C/C(C)=C\Cl; barrier 161 ± 3 kJ/mol, energy change 8 ± 3 kJ/mol  (retro-[4+2] cycloaddition)
2. C=C1C=C(C)C(Cl)OC1=C; barrier 198 ± 3 kJ/mol, energy change -167 ± 3 kJ/mol  ([1,3] hydrogen shift)
3. C=C1C2=C(C)[C@@]2(C)O[C@H]1Cl; barrier 204 ± 3 kJ/mol, energy change 46 ± 3 kJ/mol
4. C=COC(Cl)C(=C)C#CC; barrier 294 ± 3 kJ/mol, energy change 6 ± 3 kJ/mol

---

# CSC(N)CCNN
1. CSC(N)CC=N.N; barrier 328 ± 2 kJ/mol, energy change -43 ± 2 kJ/mol  (loss of ammonia)
2. CC(CCNN)SN; barrier 418 ± 2 kJ/mol, energy change 23 ± 2 kJ/mol

---

# CCOC1(C)CCSC(=S)O1
1. C=C.CC1(O)CCSC(=S)O1; barrier 276 ± 3 kJ/mol, energy change 76 ± 3 kJ/mol  (loss of ethylene)
2. C[C@@H]1O[C@]2(C)CCS[C@@]1(S)O2; barrier 289 ± 3 kJ/mol, energy change -21 ± 3 kJ/mol
3. C=CC(C)(OCC)OC(=S)S; barrier 303 ± 3 kJ/mol, energy change 100 ± 3 kJ/mol
4. C=C1CCSC(=S)O1.CCO; barrier 320 ± 3 kJ/mol, energy change 113 ± 3 kJ/mol  (loss of ethanol)

---

# CC1(Br)NC1=S
1. CC1(Br)SC1=N; barrier 106 ± 2 kJ/mol, energy change -48 ± 2 kJ/mol  ([1,3] shift of a group)
2. CC(=N)C(=S)Br; barrier 152 ± 2 kJ/mol, energy change -75 ± 2 kJ/mol
3. Br.CC1=NC1=S; barrier 177 ± 2 kJ/mol, energy change 68 ± 2 kJ/mol  (loss of hydrogen bromide)
4. CC(Br)N=C=S; barrier 202 ± 2 kJ/mol, energy change -135 ± 2 kJ/mol
5. CC(=N)[C]SBr; barrier 222 ± 2 kJ/mol, energy change 19 ± 2 kJ/mol
6. CC1(Br)N=C1S; barrier 240 ± 2 kJ/mol, energy change 6 ± 2 kJ/mol  ([1,3] hydrogen shift)

---

# CC(C)=C(F)S.CC1=C(NP)C1
1. C[C@@H]1C[C@@]1(NP)C(C)(C)C(F)=S; barrier 34 ± 4 kJ/mol, energy change -202 ± 4 kJ/mol  (addition)

---

# C=NC(O)(O)Cl
1. C=NC(=O)O.Cl; barrier 66 ± 2 kJ/mol, energy change -23 ± 2 kJ/mol  (loss of hydrogen chloride)
2. C=NC(O)=[OH+].[Cl-]; barrier 99 ± 2 kJ/mol, energy change -32 ± 2 kJ/mol  (dissociation)
3. C=N.O=C(O)Cl; barrier 166 ± 2 kJ/mol, energy change 9 ± 2 kJ/mol
4. C=NC(=O)Cl.O; barrier 188 ± 2 kJ/mol, energy change 16 ± 2 kJ/mol  (loss of water)
5. OC/N=C(/O)Cl; barrier 245 ± 2 kJ/mol, energy change -10 ± 2 kJ/mol  ([1,3] shift of a group)
6. OC/N=C(\O)Cl; barrier 286 ± 2 kJ/mol, energy change -11 ± 2 kJ/mol  ([1,3] shift of a group)

---

# C=C(/C=N/C(O)F)CC
1. C=C(/C=N/C=O)CC.F; barrier 149 ± 3 kJ/mol, energy change 30 ± 3 kJ/mol  (loss of hydrogen fluoride)
2. CCC1=CN(C(O)F)C1; barrier 220 ± 3 kJ/mol, energy change 77 ± 3 kJ/mol  (ring closure (ring of 4))

---

# CCCC(=O)C(C)PC
1. C/C=C(/O)CCC.C=P; barrier 207 ± 3 kJ/mol, energy change 175 ± 3 kJ/mol
2. CCC[C@@]1(O)[C@H](C)P1C; barrier 225 ± 3 kJ/mol, energy change 62 ± 3 kJ/mol
3. CCC[C@@]1(O)[C@@H](C)P1C; barrier 226 ± 9 kJ/mol, energy change 65 ± 3 kJ/mol
4. C/C=P\C.CCCC=O; barrier 261 ± 3 kJ/mol, energy change 128 ± 3 kJ/mol
5. C/C=P/C.CCCC=O; barrier 279 ± 3 kJ/mol, energy change 125 ± 3 kJ/mol
6. CCC/C(O)=C(\C)PC; barrier 285 ± 3 kJ/mol, energy change 35 ± 3 kJ/mol  ([1,3] hydrogen shift)
7. CC/C=C(\O)C(C)PC; barrier 317 ± 3 kJ/mol, energy change 56 ± 3 kJ/mol  ([1,3] hydrogen shift)
8. CCC[C@@H]1OP(C)[C@H]1C; barrier 335 ± 3 kJ/mol, energy change 0 ± 3 kJ/mol
9. C/C=P/C.CCC.[C-]#[O+]; barrier 339 ± 3 kJ/mol, energy change 125 ± 3 kJ/mol
10. CCC=C=O.CCPC; barrier 375 ± 3 kJ/mol, energy change 132 ± 3 kJ/mol

---

# C[C@@H]1N[C@@H]2SCNN12
1. C=[NH+][N-]C(C)NC=S; barrier 128 ± 2 kJ/mol, energy change -14 ± 2 kJ/mol
2. C1=NNCS1.CC=N; barrier 169 ± 2 kJ/mol, energy change -26 ± 3 kJ/mol  (retro-[2+2] cycloaddition)
3. CC1N=CN1NCS; barrier 248 ± 2 kJ/mol, energy change 24 ± 2 kJ/mol
4. CC1=[N+]2[N-]CSC2N1.[H][H]; barrier 372 ± 2 kJ/mol, energy change 229 ± 3 kJ/mol  (loss of hydrogen)

---

# C/C=C(\C)C#N.CB(O)OC#N
1. CB(O)OC(=N)C#N.CC#CC; barrier 258 ± 9 kJ/mol, energy change 67 ± 4 kJ/mol

---

# C=CC(=O)S.FC(S)C(=S)Cl
1. F[C@@H](S)[C@]1(Cl)OC(S)=CCS1; barrier 90 ± 3 kJ/mol, energy change -55 ± 3 kJ/mol  ([4+2] cycloaddition)
2. O=C(S)CCS/C(Cl)=C(\F)S; barrier 118 ± 3 kJ/mol, energy change -81 ± 3 kJ/mol  (addition)
3. C=CC(=O)SC(F)C(=S)Cl.S; barrier 175 ± 3 kJ/mol, energy change -9 ± 3 kJ/mol
4. O/C(S)=C/CSC(F)C(=S)Cl; barrier 179 ± 3 kJ/mol, energy change -27 ± 3 kJ/mol  (addition)